Easiest reactions found, calculated (gas phase, no zero-point energy; products apart; closed-shell steps only; from a machine-learned potential)

From CNB(C)C=O

| product | barrier (kJ/mol) | reaction energy (kJ/mol) |
|---|---|---|
| CB1C(O)N1C | 236 ± 2 | +131 ± 2 |
| C=[NH+][BH-](C)C=O | 242 ± 2 | +122 ± 2 |
| C=[B-](C=[OH+])NC | 246 ± 2 | +210 ± 9 |
| C/N=[B-](\C)C#[O+].[H][H] | 255 ± 2 | +218 ± 2 |
| CNB1OC1C | 309 ± 2 | -8 ± 2 |
| C=O.CB1CN1 | 315 ± 2 | +217 ± 2 |

From N#CC(O)Cl

| product | barrier (kJ/mol) | reaction energy (kJ/mol) |
|---|---|---|
| Cl.N#CC=O | 182 ± 2 | +47 ± 1 |
| O=CCl.[C-]#[NH+] | 270 ± 2 | +94 ± 2 |
| OC=C=NCl | 278 ± 9 | +208 ± 2 |
| OC1=NC1Cl | 377 ± 8 | +117 ± 1 |
| N#CC(=O)Cl.[H][H] | 408 ± 2 | +100 ± 1 |